Isomers by computed energy, kcal/mol (gas phase, electronic energies; best shapes found; machine-learned potential, ±0.6 kcal/mol)

C1C[C@H]2PC[C@H]2O1  0
C=PC1CCOC1  7
C=C[C@H]1PC[C@H]1O  10
OCCC1C=CP1  14
CCOC1C=PC1  17
CPC1[CH-][O+]=CC1  48
C=PC1[CH-][OH+]CC1  84

---

CC[C@@H](C=S)[C@@H]1CS1  0
CC[C@@H]1CC(=S)[C@@H]1S  1
CC[C@H]1[C@@H](S)[C@]12CS2  13
CC[C@@H]1/C(=C/S)[C@@H]1S  18

---

C/C=C/C1(C)O/C1=C/Br  0
C=C[C@H]1/C(=C/Br)[C@@]1(C)O  1
C/C=C/C(C)(O)C#CBr  3

---

C/C=C1/CCSC1  0
C/C=C1\CSC1C  14
C=CC(=C)CCS  16
C=C(CC)CC=S  17

---

Cl/C=C1/CON=C1Cl  0
O/N=C(/Cl)C1=CC1Cl  35
O=N/C(Cl)=C1\CC1Cl  40
O=NC(Cl)(Cl)C1=CC1  61

---

C[C@H]1C(=O)O[C@@H](N)[C@@H]1O  0
C[C@H]1C(=O)O[C@H](N)[C@@H]1O  1
C[C@@H](C(=O)O)[C@@H](O)C=N  11
C[C@H]1C(=O)ONC[C@@H]1O  44
C[C@@H]1[C@@H](O)CN2O[C@]12O  58
CC1C(=O)[NH+]([O-])CC1O  64
C[C@@H]1[C@@H]2CNO[C@@]1(O)O2  68
CC(=C=O)C(O)CNO  73